Loss of ammonia: 10 computed examples (gas phase, no zero-point energy; products apart; closed-shell steps only; ±0.03 eV)

(barrier, reaction energy; eV)
CNC(N)NC/C(O)=C/CO>>CN/C=N/C/C(O)=C/CO.N  2.23  +0.11
N[C@H]1C[C@@](O)(F)[C@@H]1S>>N.OC1(F)CC=C1S  2.71  +0.96
C=C(Cl)[C@H](N)N[C@@H](C)N>>C=C(Cl)/C=N\C(C)N.N  2.63  +0.68
CC(C)(N)C(CP)CS>>C=C(C)C(CP)CS.N  3.26  +0.65
CO/C=C/[C@H](F)[C@H](N)O>>CO/C=C/C(F)C=O.N  1.79  +0.74
C[SiH2]C(C)C(=N)N>>C[SiH2]C(C)C#N.N  2.86  +0.38
CC1(P)CN(N)CNN1>>CC1(P)CN=CNN1.N  3.40  -0.65
NN(S)C1CC1=O>>N.O=C1C/C1=N/S  2.66  -0.14
CC1=C=C(S)CCC1N>>CC1=C=C(S)CC=C1.N  2.83  +0.60
C/C(O)=C(\F)CN>>C=C(F)C(C)=O.N  1.35  +0.22